Computed reactant, transition state and product (gas phase, no zero-point energy; ±0.6 kcal/mol)

CCC(=C=COC)CN → C#CC(CC)CN.C=O (loss of formaldehyde)

22
reactant, positions in Å
C -0.732 0.775 2.181
C -1.167 0.920 0.726
C -0.110 0.452 -0.246
C -0.354 -0.474 -1.144
C -0.634 -1.365 -2.067
O -0.487 -2.718 -1.959
C 0.008 -3.148 -0.706
C 1.258 1.085 -0.146
N 1.142 2.543 -0.167
H 0.118 1.419 2.399
H -0.450 -0.254 2.404
H -1.542 1.057 2.852
H -1.383 1.969 0.524
H -2.078 0.351 0.545
H -1.018 -1.086 -3.038
H 0.079 -4.228 -0.757
H -0.671 -2.855 0.097
H 0.991 -2.715 -0.510
H 1.705 0.808 0.812
H 1.893 0.674 -0.936
H 2.046 2.968 -0.012
H 0.829 2.848 -1.080

22
transition state, 52.8 kcal/mol above the reactant
C -0.558 0.300 2.182
C -1.065 0.665 0.794
C -0.141 0.212 -0.328
C -0.679 0.129 -1.615
C -0.991 -0.792 -2.408
O -0.659 -2.417 -1.656
C -0.163 -2.402 -0.466
C 1.305 0.677 -0.242
N 1.345 2.136 -0.279
H 0.366 0.827 2.418
H -0.373 -0.771 2.268
H -1.294 0.573 2.936
H -1.176 1.746 0.716
H -2.046 0.223 0.619
H -1.376 -1.103 -3.352
H 0.891 -2.676 -0.353
H -0.822 -2.681 0.362
H -0.030 -1.088 -0.130
H 1.732 0.351 0.707
H 1.865 0.192 -1.047
H 2.296 2.464 -0.176
H 1.015 2.460 -1.180

22
product, 10.6 kcal/mol relative to the reactant
C -0.402 0.683 2.494
C -0.924 0.641 1.066
C 0.064 -0.012 0.091
C -0.499 -0.042 -1.262
C -0.955 -0.045 -2.379
O -1.004 -4.032 -2.446
C -0.675 -3.262 -1.580
C 1.436 0.670 0.063
N 1.295 2.080 -0.279
H 0.448 1.359 2.581
H -0.086 -0.306 2.830
H -1.172 1.036 3.177
H -1.138 1.651 0.720
H -1.859 0.080 1.026
H -1.364 -0.056 -3.360
H 0.362 -2.908 -1.482
H -1.398 -2.874 -0.846
H 0.227 -1.047 0.409
H 1.880 0.600 1.055
H 2.079 0.110 -0.625
H 2.194 2.538 -0.264
H 0.937 2.165 -1.223

Bond lengths, start to saddle to product (Å; atoms in order): C5-O6 1.37, 1.82, 3.99; C7-H18 1.09, 1.36, 3.11; C3-H18 3.36, 1.32, 1.10


C1NNO1 → C=O.N=N (retro-[2+2] cycloaddition)

8
reactant, positions in Å
C 0.529 0.336 -0.350
N 0.131 -0.931 0.263
N -1.135 -0.275 0.603
O -0.545 1.046 0.285
H 1.515 0.717 -0.092
H 0.387 0.309 -1.434
H 0.604 -1.014 1.157
H -1.727 -0.452 -0.212

8
transition state, 23.5 kcal/mol above the reactant
C 0.473 0.376 -0.319
N 0.103 -0.842 0.395
N -1.199 -0.652 0.518
O -0.310 1.302 0.373
H 1.538 0.626 -0.297
H 0.155 0.228 -1.360
H 0.535 -0.954 1.304
H -1.536 -0.346 -0.397

8
product, -28.8 kcal/mol relative to the reactant
C 0.756 1.411 -0.624
N -0.257 -1.207 0.712
N -1.368 -1.766 0.636
O 0.475 2.441 -0.069
H 1.679 0.860 -0.395
H 0.104 0.971 -1.393
H 0.148 -1.485 1.615
H -1.777 -1.487 -0.265

Changing bonds at start, saddle and product (Å; atoms numbered as listed): C1-N2 1.46, 1.46, 3.11; N3-O4 1.48, 2.15, 4.65